Calculated reaction energies (gas phase, no zero-point energy; products apart; closed-shell steps only)

Start: COC(=O)COCC(C)C
- CC(C)COC=C=O.CO: ΔE 208 ± 2 kJ/mol  (loss of methanol)
- COCC(C)CC(=O)OC: ΔE -2 ± 2 kJ/mol
Start: FCOCS
- C=S.OCF: ΔE 90 ± 1 kJ/mol
- C=O.FCS: ΔE 77 ± 1 kJ/mol  (loss of formaldehyde)
- CS.O=CF: ΔE -15 ± 2 kJ/mol  (loss of methanethiol)
- FCOC=S.[H][H]: ΔE 110 ± 1 kJ/mol  (loss of hydrogen)
Start: C[Si](C)(C)COC[SiH3]
- C[SiH2]OC[Si](C)(C)C: ΔE -194 ± 2 kJ/mol
- CC[Si](C)(C)OC[SiH3]: ΔE -143 ± 2 kJ/mol
- C[Si](C)(C)CCO[SiH3]: ΔE -163 ± 2 kJ/mol
- C[Si](C)(C)C1OC[SiH2]1.[H][H]: ΔE 121 ± 2 kJ/mol  (loss of hydrogen)
- COC[SiH2][Si](C)(C)C: ΔE -9 ± 2 kJ/mol
- COC[Si](C)(C)C[SiH3]: ΔE -23 ± 2 kJ/mol
- C.C[Si]1(C)COC1[SiH3]: ΔE 93 ± 2 kJ/mol  (loss of methane)
Start: COCN(C)C
- CO.[CH]N(C)C: ΔE 206 ± 2 kJ/mol  (loss of methanol)
- C=[O+][CH2-].CNC: ΔE 309 ± 2 kJ/mol  (loss of dimethylamine)
- C=NC.COC: ΔE 84 ± 2 kJ/mol
- C.CN(C)C=O: ΔE -79 ± 2 kJ/mol  (loss of methane)
- CCN(C)CO: ΔE -46 ± 2 kJ/mol
Start: ClCCOCOc1ccccc1
- C=COCOc1ccccc1.Cl: ΔE 69 ± 4 kJ/mol  (loss of hydrogen chloride)
- C=CCl.OCOc1ccccc1: ΔE 66 ± 4 kJ/mol
- O=COCCCl.c1ccccc1: ΔE -35 ± 4 kJ/mol
Start: CC(=O)OCOCOC(F)(F)F
- C=C(O)OCOCOC(F)(F)F: ΔE 121 ± 4 kJ/mol  ([1,3] hydrogen shift)
- C=C=O.OCOCOC(F)(F)F: ΔE 166 ± 4 kJ/mol  (loss of ketene)
- C=O.CC(=O)OCOC(F)(F)F: ΔE 71 ± 4 kJ/mol  (loss of formaldehyde)
- C[C@@]1(O)OCO[C@@H]1OC(F)(F)F: ΔE 21 ± 4 kJ/mol
- COCOCOC(F)(F)F.[C-]#[O+]: ΔE 112 ± 4 kJ/mol  (loss of carbon monoxide)
Start: CC#CCOCCC(C)=O
- C=C=CC.CC(=O)CC=O: ΔE 27 ± 2 kJ/mol
- CC1=C=COCCC1(C)O: ΔE 26 ± 2 kJ/mol
- C=C(O)CCOCC#CC: ΔE 49 ± 2 kJ/mol  ([1,3] hydrogen shift)
- CC#CCOC/C=C(/C)O: ΔE 30 ± 2 kJ/mol  ([1,3] hydrogen shift)
- C=C=C=C.CC(=O)CCO: ΔE 96 ± 2 kJ/mol
- C/C=C1\COCC=C(C)O1: ΔE -35 ± 2 kJ/mol
Start: OB(O)COCc1cccs1
- C=C1CC=CS1.O=CB(O)O: ΔE 121 ± 3 kJ/mol
- C=C1SC=CC1OCB(O)O: ΔE 74 ± 3 kJ/mol  ([1,3] shift of a group)
- OB1COC[C@@H]2SC=C[C@H]2O1: ΔE 71 ± 3 kJ/mol
- OB(O)[C@@H]1OC[C@]12C=CCS2: ΔE 83 ± 3 kJ/mol
- OB(O)COC=C=C/C=C\S: ΔE 198 ± 3 kJ/mol
- C=C=CC(=S)COCB(O)O: ΔE 203 ± 3 kJ/mol